Calculated reaction path (gas phase, no zero-point energy; machine-learned potential, ±0.5 kcal/mol)

C/C(=N\N)[C@H](Cl)[C@H](C)O → C[C@@H]1O[C@](C)(NN)[C@@H]1Cl

20
reactant, positions in Å
C -1.08 1.69 1.21
C -0.46 0.69 0.27
N 0.17 1.02 -0.79
N 0.26 2.37 -1.07
C -0.66 -0.77 0.54
Cl -0.17 -1.12 2.24
C 0.03 -1.76 -0.40
C 1.55 -1.74 -0.37
O -0.48 -1.57 -1.71
H -0.31 2.22 1.78
H -1.74 1.20 1.93
H -1.65 2.43 0.64
H 0.38 2.96 -0.26
H 1.03 2.51 -1.71
H -1.73 -0.98 0.52
H -0.31 -2.75 -0.10
H 1.93 -0.79 -0.73
H 1.92 -2.53 -1.01
H 1.92 -1.91 0.64
H -0.20 -0.69 -1.97

20
transition state, 54.5 kcal/mol above the reactant
C -1.53 1.61 0.75
C -0.52 0.64 0.23
N 0.49 1.07 -0.47
N 0.55 2.40 -0.91
C -0.54 -0.76 0.78
Cl 0.33 -0.68 2.41
C -0.07 -1.73 -0.29
C 1.42 -2.03 -0.35
O -0.59 -1.05 -1.38
H -1.11 2.11 1.63
H -2.43 1.08 1.04
H -1.75 2.37 0.01
H 1.47 2.76 -0.67
H 0.47 2.40 -1.92
H -1.56 -0.99 1.04
H -0.58 -2.69 -0.10
H 2.04 -1.14 -0.40
H 1.61 -2.63 -1.24
H 1.74 -2.60 0.53
H 0.95 0.34 -1.01

20
product, 15.4 kcal/mol relative to the reactant
C -1.73 1.11 0.16
C -0.30 0.61 0.15
N 0.64 1.67 0.24
N 0.52 2.54 -0.88
C -0.08 -0.58 1.11
Cl 1.46 -0.59 2.00
C -0.12 -1.45 -0.15
C 0.98 -2.42 -0.46
O -0.09 -0.28 -1.00
H -1.91 1.67 1.08
H -2.42 0.27 0.10
H -1.88 1.77 -0.69
H 0.96 3.42 -0.62
H 1.01 2.16 -1.68
H -0.86 -0.73 1.85
H -1.10 -1.94 -0.23
H 1.95 -1.94 -0.38
H 0.85 -2.79 -1.48
H 0.94 -3.27 0.22
H 1.57 1.27 0.31

Bond lengths, start to saddle to product (Å; atoms in order): O9-H20 0.97, 2.11, 2.62; C2-O9 3.01, 2.34, 1.47; N3-H20 2.11, 1.02, 1.01


NC1C(=O)C1=O → NC(=C=O)C=O

9
reactant, positions in Å
N 0.67 -0.94 -0.89
C 0.33 0.10 0.00
C -0.82 1.13 -0.05
O -1.43 1.87 -0.75
C -0.74 0.12 1.06
O -1.38 -0.60 1.77
H 1.40 -0.68 -1.53
H 0.95 -1.78 -0.40
H 1.12 0.74 0.44

9
transition state, 29.0 kcal/mol above the reactant
N 0.85 -0.93 -0.93
C 0.27 -0.02 -0.15
C -0.72 1.10 -0.16
O -1.28 1.90 -0.83
C -0.59 0.11 1.04
O -1.13 -0.52 1.93
H 1.34 -0.66 -1.76
H 0.92 -1.88 -0.61
H 0.44 0.87 1.13

9
product, -42.9 kcal/mol relative to the reactant
N 0.21 -0.96 -1.08
C -0.04 0.14 -0.23
C -0.38 1.30 -0.79
O -0.68 2.32 -1.25
C 0.05 0.09 1.23
O 0.34 -0.92 1.82
H 1.16 -1.30 -0.95
H -0.41 -1.73 -0.84
H -0.17 1.03 1.76

Bond lengths, start to saddle to product (Å; atoms in order): C2-H9 1.11, 1.57, 2.18; C3-C5 1.50, 1.57, 2.39; C5-H9 2.05, 1.29, 1.10